Isomers by computed energy, kcal/mol (gas phase, no zero-point energy; best shapes found; from a machine-learned potential)

isomer,energy
OC1(F)CNSN1,0.0
ON1SNCC1F,43.3 ± 0.5
OC1CNSN1F,50.5 ± 0.5
O=NC(F)CNS,62.1 ± 0.5
ONC(F)CN=S,63.7 ± 2.1

isomer,energy
CC[C@@H]1CCN[C@@H]1F,0.0
CCCCC/N=C\F,13.5 ± 0.6
CCCCC/N=C/F,14.2 ± 0.6
CC[C@@H]1[CH-]C[NH2+][C@@H]1F,78.7 ± 0.6

isomer,energy
C=C[C@@]1(CC)[C@H](C=O)[C@H]1CF,0.0
C=C[C@]1(CC)[C@H](C=O)[C@@H]1CF,0.3 ± 0.8
C=CC(/C=C/O)(/C=C/F)CC,6.1 ± 0.8

isomer,energy
CC1C#CCC(=O)CC1,0.0
C1=C2C[C@@]23CC[C@@H]1CO3,16.8 ± 0.4
C=CC#CCC(=C)OC,19.9 ± 0.4
COC12CCC=C=C1C2,53.4 ± 0.4

isomer,energy
CC(=C=O)/C(C)=C\N,0.0
CC1=C(O)C/C1=C/N,13.1 ± 0.6
CC1=C(C=N)CC1O,13.9 ± 0.6
CC1=C(O)C=C1CN,52.2 ± 0.6

isomer,energy
O=C(P)OCCNO,0.0
O=C(P)ONCCO,1.5 ± 0.6
ON1CCOC1(O)P,8.8 ± 0.6
ONCCOC(O)=P,17.5 ± 0.6

isomer,energy
CCN(C(C)=S)C(C)N,0.0
CCC/C(S)=N/C(C)N,4.9 ± 0.6
C=C(S)N(CC)C(C)N,20.2 ± 0.6
C=C([S-])[NH+](CC)C(C)N,30.7 ± 0.6

isomer,energy
CCC1=NN=C(O)SN1,0.0
CCC(=N)/N=N/C(=O)S,5.2 ± 0.6
CCC(=N)/N=N/C(O)=S,6.8 ± 0.6

isomer,energy
CC(=N)C(C)CP,0.0
CCCPC(C)=N,0.1 ± 0.5
C[C@@H]1C[C@]1(C)PN,1.0 ± 0.5
C[C@@H]1CP[C@]1(C)N,1.5 ± 0.5

isomer,energy
NC1=NC(CO)CC1=O,0.0
N=C1NC(CO)CC1=O,6.5 ± 0.6
N[C@@]12N[C@@H](CO1)CC2=O,10.3 ± 0.6
NC1(N)OC=CCC1=O,12.0 ± 0.6
N=C1OCC(N)CC1=O,14.2 ± 0.6
N[C@]12N[C@H](C=C1O)CO2,28.1 ± 0.6
C=C(O)C1(N)NC=CO1,30.3 ± 0.6
N=C1[NH2+]C(C[O-])CC1=O,56.7 ± 0.6
N=C1NC(C[C]O)CO1,61.7 ± 0.6
O[C@]12C[C@@H]3CO[C@]1(N3)N2,79.7 ± 0.6